Calculated start, saddle point and product (gas phase, electronic energies; from a machine-learned potential, ±0.4 kcal/mol)

CBC1CC1 → C=CCBC

14
reactant, positions in Å
B 0.81 0.46 -0.23
C 1.63 1.57 0.49
C -0.50 -0.13 0.30
C -0.84 -1.58 -0.05
C -1.56 -0.49 -0.74
H 1.20 0.03 -1.28
H 1.17 1.97 1.40
H 1.85 2.40 -0.19
H 2.61 1.17 0.76
H -0.90 0.21 1.25
H -0.11 -2.14 -0.61
H -1.37 -2.14 0.70
H -2.59 -0.30 -0.46
H -1.33 -0.29 -1.77

14
transition state, 36.1 kcal/mol above the reactant
B 0.66 0.38 -0.38
C 1.02 1.75 0.35
C -0.11 -0.69 0.56
C -0.60 -1.88 0.11
C -0.84 0.08 -0.79
H 1.43 -0.14 -1.14
H 0.24 2.09 1.03
H 1.18 2.55 -0.38
H 1.95 1.67 0.92
H -0.54 -0.33 1.49
H -0.23 -2.31 -0.81
H -1.32 -2.47 0.67
H -1.73 0.54 -0.39
H -1.04 -0.52 -1.67

14
product, -1.1 kcal/mol relative to the reactant
B 0.64 0.57 -0.62
C 1.12 1.66 0.40
C -0.91 -0.76 0.35
C -0.52 -2.03 0.26
C -0.88 0.21 -0.81
H 1.44 -0.06 -1.24
H 0.36 1.99 1.10
H 1.39 2.53 -0.21
H 2.02 1.38 0.94
H -1.18 -0.36 1.32
H -0.22 -2.46 -0.68
H -0.51 -2.67 1.13
H -1.57 1.04 -0.63
H -1.11 -0.29 -1.74

Bond lengths, start to saddle to product (Å; atoms in order): B1–C3 1.53, 1.62, 2.26; C4–C5 1.48, 2.17, 2.51; B1–C5 2.60, 1.59, 1.57